Lowest calculated barriers found (gas phase, no zero-point energy; relative to separate molecules; products apart, ions in contact; machine-learned potential)

{
  "reactant": "COC(C)(/C=C\\S)N=O",
  "reactions_kcal_mol": [
    {
      "product": "CO[C@@]1(C)[C@@H](C=S)N1O",
      "reaction_energy": 3,
      "barrier": 18,
      "error": 1
    },
    {
      "product": "C=O.CC(/C=C\\S)=N/O",
      "reaction_energy": -7,
      "barrier": 42,
      "error": 1,
      "type": "loss of formaldehyde"
    }
  ]
}

* * *

{
  "reactant": "FC1=[O+]C[BH-]1Cl.SC1C=CN1",
  "reactions_kcal_mol": [
    {
      "product": "O=C(F)[BH-](Cl)CC1C=[NH+]C1S",
      "reaction_energy": -55,
      "barrier": 18,
      "error": 1
    }
  ]
}

* * *

{
  "reactant": "NC(CBr)P1CCSC1",
  "reactions_kcal_mol": [
    {
      "product": "[Br-].[NH2+]=CCP1CCSC1",
      "reaction_energy": 4,
      "barrier": 39,
      "error": 1,
      "type": "loss of bromide"
    },
    {
      "product": "NC1C[S+]2CCP1C2.[Br-]",
      "reaction_energy": 10,
      "barrier": 52,
      "error": 1,
      "type": "loss of bromide"
    },
    {
      "product": "Br.C=C(N)P1CCSC1",
      "reaction_energy": 12,
      "barrier": 54,
      "error": 1,
      "type": "loss of hydrogen bromide"
    },
    {
      "product": "[NH3+]C([CH-]Br)P1CCSC1",
      "reaction_energy": 56,
      "barrier": 66,
      "error": 1,
      "type": "[1,3] hydrogen shift"
    },
    {
      "product": "C=CP(CS)C(N)CBr",
      "reaction_energy": 18,
      "barrier": 71,
      "error": 1
    }
  ]
}

* * *

{
  "reactant": "C=NSC1(C)CC1=N",
  "reactions_kcal_mol": [
    {
      "product": "C=NSC(=C)C(=C)N",
      "reaction_energy": -18,
      "barrier": 42,
      "error": 1
    },
    {
      "product": "C=NCC(=N)C(C)=S",
      "reaction_energy": -29,
      "barrier": 47,
      "error": 2
    },
    {
      "product": "CC(=C=N)CCN=S",
      "reaction_energy": 3,
      "barrier": 50,
      "error": 2
    },
    {
      "product": "C=NSC(C)CC#N",
      "reaction_energy": -39,
      "barrier": 72,
      "error": 1
    },
    {
      "product": "C=NSC(C)(C)C#N",
      "reaction_energy": -37,
      "barrier": 77,
      "error": 1
    }
  ]
}

* * *

{
  "reactant": "C=N[C@@](C)(O)[C@](C)(O)F",
  "reactions_kcal_mol": [
    {
      "product": "C=NC(C)(O)C(C)=O.F",
      "reaction_energy": 9,
      "barrier": 49,
      "error": 1,
      "type": "loss of hydrogen fluoride"
    },
    {
      "product": "C=N.CC(=O)C(C)(O)F",
      "reaction_energy": 15,
      "barrier": 88,
      "error": 1
    }
  ]
}

* * *

{
  "reactant": "C=NC1=C(C)C(=C=O)C1",
  "reactions_kcal_mol": [
    {
      "product": "C=C1C(=C=O)C/C1=N/C",
      "reaction_energy": 0,
      "barrier": 40,
      "error": 1,
      "type": "[1,5] hydrogen shift"
    },
    {
      "product": "C=NC(=C)C(C)=C=C=O",
      "reaction_energy": 5,
      "barrier": 41,
      "error": 1,
      "type": "ring opening"
    },
    {
      "product": "O=CC1=C2CCN=C2C1",
      "reaction_energy": -3,
      "barrier": 73,
      "error": 2
    }
  ]
}

* * *

{
  "reactant": "C=C=C(N)NN.CC12OCP1O2",
  "reactions_kcal_mol": [
    {
      "product": "C=C=C(N)[NH+](N)/P=C(\\C)[O-].C=O",
      "reaction_energy": 13,
      "barrier": 35,
      "error": 1
    }
  ]
}

* * *

{
  "reactant": "C#C/C(C)=N\\O.CC(C)(F)PF",
  "reactions_kcal_mol": [
    {
      "product": "C=C(/C(C)=N\\O)P(F)C(C)(C)F",
      "reaction_energy": -42,
      "barrier": 35,
      "error": 2,
      "type": "addition"
    }
  ]
}